Calculated barriers (gas phase, no zero-point energy; ±3 kJ/mol)

Start: C=C/C(C)=C(C)/C(F)=C\N
* C=CC(C)/C(C)=C(/F)C=N, activation energy 134 kJ/mol  ([1,5] hydrogen shift)